Calculated reactions, lowest barriers found (gas phase, no zero-point energy; products apart; machine-learned potential)

reaction, barrier, reaction energy (kJ/mol)
CC1=CS[C@](O)([C@@H](C)F)S1 >> C/C(S)=C/SC(=O)C(C)F  148 ± 3  14 ± 3
CC1=CS[C@](O)([C@@H](C)F)S1 >> C/C(=C/S)SC(=O)C(C)F  165 ± 3  20 ± 3
CC1=CS[C@](O)([C@@H](C)F)S1 >> CC1=CS/C(=C(/C)F)S1.O  264 ± 3  52 ± 3
CC1=CS[C@](O)([C@@H](C)F)S1 >> CCF.Cc1csc(=O)s1  360 ± 3  -2 ± 3
C[BH-]1[NH2+]C2C(C)C12C >> CBN.CC1=CC1C  187 ± 2  52 ± 2
C[BH-]1[NH2+]C2C(C)C12C >> C=C1[BH-](C)[NH2+]CC1C  279 ± 9  -85 ± 2
C[BH-]1[NH2+]C2C(C)C12C >> CB1NC[C@H](C)[C@H]1C  319 ± 2  -237 ± 2
C=C1C[C@H](CC)[C@H]1S >> CC[C@H]1C[C@@]1(C)C=S  214 ± 2  -9 ± 2
C=C1C[C@H](CC)[C@H]1S >> C=C(C=S)CCCC  278 ± 2  -33 ± 2
C=C1C[C@H](CC)[C@H]1S >> C=CCC(C=S)CC  291 ± 2  -4 ± 2
CC1=CCC1/C(O)=C(/O)F >> C=C/C(C)=C/C(O)=C(/O)F  133 ± 3  -39 ± 3
CC1=CCC1/C(O)=C(/O)F >> C=C=CC/C=C(\O)C(O)F  231 ± 3  16 ± 3
CC1=CCC1/C(O)=C(/O)F >> CC1=CCC1C(O)=C=O.F  232 ± 3  79 ± 3
CC1=C(C)N[C@H](N)[C@H](N)C1 >> CC1=C(C)[N-][C@H]([NH3+])[C@H](N)C1  199 ± 3  169 ± 3
CC1=C(C)N[C@H](N)[C@H](N)C1 >> C/C(N)=C(\C)CC(N)C=N  259 ± 3  61 ± 3
CC1=C(C)N[C@H](N)[C@H](N)C1 >> [CH2-]C1=C(C)C[C@@H](N)[C@@H](N)[NH2+]1  309 ± 3  239 ± 3
CC1=C(C)N[C@H](N)[C@H](N)C1 >> CC(C)=C(C)NC(N)C=N  434 ± 3  94 ± 3
CC1(C)C=CC1(C)C >> CC(C)=CC=C(C)C  151 ± 1  -61 ± 2
CC1(C)C=CC1(C)C >> C=CC(C)(C)C(=C)C  312 ± 8  -24 ± 1
C#CC1=C(CC=C)CC(S)C1 >> S[C@H]1CC2=C=CC[C@@H]3C[C@]23C1  143 ± 3  44 ± 3
C#CC1=C(CC=C)CC(S)C1 >> S[C@H]1CC2=C=CC[C@H]3C[C@@]23C1  146 ± 3  45 ± 3
C#CC1=C(CC=C)CC(S)C1 >> C#C[C@]12C[C@@H](S)C[C@H]1[C@H]2C=C  257 ± 9  54 ± 3
C=N[C@H](C)[C@](C)(O)/N=C(/O)S >> C=[NH+][C@H](C)[C@](C)(O)/N=C(/O)[S-]  47 ± 3  42 ± 3
C=N[C@H](C)[C@](C)(O)/N=C(/O)S >> C/C=N/CC(O)(S)/N=C(/C)O  168 ± 3  -22 ± 3
C=N[C@H](C)[C@](C)(O)/N=C(/O)S >> C=N[C@H](C)[C@](C)(O)N=C=O.S  183 ± 3  5 ± 3
C=N[C@H](C)[C@](C)(O)/N=C(/O)S >> C/C=N/C.CC(=O)/N=C(/O)S  204 ± 3  15 ± 3
C=N[C@H](C)[C@](C)(O)/N=C(/O)S >> C/C=N/CC(O)(S)/N=C(\C)O  212 ± 3  -12 ± 3
C=N[C@H](C)[C@](C)(O)/N=C(/O)S >> C/C=N/C.C=C(O)/N=C(/O)S  259 ± 3  93 ± 3